Easiest reactions found, calculated (gas phase, electronic energies; reactants and products apart)

**C=COC=C(C)C**
* C=C(C)[C@H]1O[C@H]1C, barrier 49 ± 1 kcal/mol   energy change 3 ± 1 kcal/mol
* C#C.CC(C)C=O, barrier 64 ± 1 kcal/mol   energy change 25 ± 1 kcal/mol

* * *

**BO.C=C(C)COC**
* COCC(C)(C)BO, barrier 16 ± 1 kcal/mol   energy change -32 ± 1 kcal/mol
* C=C(C)C(BO)OC.[H][H], barrier 43 ± 1 kcal/mol   energy change 0 ± 1 kcal/mol
* C=C(CBO)COC.[H][H], barrier 43 ± 1 kcal/mol   energy change -1 ± 1 kcal/mol
* C.C=C(C)COBO, barrier 57 ± 1 kcal/mol   energy change -55 ± 1 kcal/mol
* BOCC(C)COC, barrier 58 ± 1 kcal/mol   energy change -14 ± 1 kcal/mol

* * *

**CCCC(N)C(=O)C(=S)Cl**
* CCCC1NC(=S)C1=O.Cl, barrier 27 ± 1 kcal/mol   energy change 8 ± 1 kcal/mol
* CCC[C@H]1N[C@](S)(Cl)C1=O, barrier 36 ± 1 kcal/mol   energy change 8 ± 1 kcal/mol
* CCC[C@H]1NS[C@H](Cl)C1=O, barrier 54 ± 1 kcal/mol   energy change -5 ± 1 kcal/mol
* CCC[C@H]1N[C@]1(O)C(=S)Cl, barrier 59 ± 1 kcal/mol   energy change 16 ± 1 kcal/mol

* * *

**C=C=C1NCCCC1=O**
* C=CC1=NCCCC1=O, barrier 51 ± 1 kcal/mol   energy change -19 ± 1 kcal/mol
* C=CCC(=O)C(=N)C=C, barrier 65 ± 1 kcal/mol   energy change -2 ± 1 kcal/mol
* CC#CC(=O)CCC=N, barrier 71 ± 1 kcal/mol   energy change 7 ± 1 kcal/mol
* C=C=C1NC[C@H]2C[C@@]12O, barrier 99 ± 2 kcal/mol   energy change 22 ± 1 kcal/mol
* C=C=C(N=C)C(=O)CC, barrier 111 ± 1 kcal/mol   energy change 15 ± 1 kcal/mol

* * *

**C[Si](C)(C)/C=C\C=C/C#N**
* C[Si](C)(C)[C@H]1C=C[C@@H]1C#N, barrier 45 ± 1 kcal/mol   energy change 12 ± 1 kcal/mol
* C[Si](C)(C)C1C=CC=C=N1, barrier 54 ± 1 kcal/mol   energy change 47 ± 1 kcal/mol
* C.C[Si]1(C)C=C/C1=C\C#N, barrier 86 ± 1 kcal/mol   energy change 22 ± 1 kcal/mol
* CC1C=C=N[Si](C)(C)C=C1, barrier 95 ± 1 kcal/mol   energy change 6 ± 1 kcal/mol

* * *

**C=C/C=C\CC(C)=O.Cl**
* CC(=O)CC/C=C\CCl, barrier 33 ± 1 kcal/mol   energy change -16 ± 1 kcal/mol
* CC(=O)C/C=C\C(C)Cl, barrier 34 ± 1 kcal/mol   energy change -17 ± 1 kcal/mol
* CC(=O)C/C=C\CCCl, barrier 45 ± 1 kcal/mol   energy change -15 ± 1 kcal/mol

* * *

**BC.C=C(C)[Si](C)(C)C**
* BC(C)(CC)[Si](C)(C)C, barrier 16 ± 1 kcal/mol   energy change -22 ± 1 kcal/mol
* C=C(C)[Si](C)(C)CBC.[H][H], barrier 22 ± 1 kcal/mol   energy change -3 ± 1 kcal/mol
* BC[Si](C)(C)C(=C)C.C, barrier 29 ± 1 kcal/mol   energy change -7 ± 1 kcal/mol
* BCC(=C)[Si](C)(C)C.C, barrier 31 ± 1 kcal/mol   energy change -1 ± 1 kcal/mol

* * *

**C/C=C/CO.CN**
* CNC(C)CCO, barrier 46 ± 1 kcal/mol   energy change -19 ± 1 kcal/mol